Isomers, calculated energies in eV (gas phase, no zero-point energy; best shapes found; ±0.02 eV)

| isomer | energy |
|---|---|
| C=C=C(C)C=N | 0.00 |
| C/C=C1\CC=N1 | 0.07 |
| CC#CCC=N | 0.11 |
| C=C=C1CC1N | 1.18 |

| isomer | energy |
|---|---|
| O=C(F)OC(=S)CF | 0.00 |
| O=C(F)O/C(S)=C\F | 0.19 |
| OC1(F)O/C(=C\F)S1 | 1.01 |

| isomer | energy |
|---|---|
| Cn1[nH]c(=O)onco1 | 0.00 |
| C/N=[NH+]\C(=O)O/N=C\[O-] | 0.04 |
| C/N=[NH+]/C(=O)O/N=C\[O-] | 0.22 |
| Cn1nc(O)onco1 | 0.42 |

| isomer | energy |
|---|---|
| C=C1C[C@H]([SiH3])[C@H]1C | 0.00 |
| C#CCC([SiH3])CC | 0.45 |
| C=C(C)C(C)C=[SiH2] | 0.58 |